Isomers, calculated energies in kcal/mol (gas phase, no zero-point energy; best shapes found)

| isomer | energy |
|---|---|
| O=C1COCCP1 | 0.0 |
| OC1=PCCOC1 | 3.4 ± 0.5 |
| C=C(O)PCC=O | 6.1 ± 0.5 |
| OC1=COCCP1 | 6.3 ± 0.5 |
| C=CPC(=O)CO | 8.5 ± 0.5 |
| C1CC2(CO1)OP2 | 8.5 ± 0.5 |
| C=PC(=O)COC | 21.9 ± 0.5 |

---

| isomer | energy |
|---|---|
| C=C(C=O)C1(F)C=CNC1=O | 0.0 |
| C=C1C(O)=C(C=N)C1(F)C=O | 29.6 ± 0.8 |
| C=C1[C@H](O)C2=CNC(=O)[C@@]12F | 31.6 ± 0.8 |
| C[C@]12[C@H](O)[C@@]13C=NC(=O)[C@@]23F | 43.8 ± 0.8 |
| C=C1[C@H](O)C2=CN=C(O)[C@@]12F | 46.6 ± 0.8 |
| O=C1N2C[C@]34[C@@H](O)[C@]3(C2)[C@]14F | 53.2 ± 0.8 |

---

| isomer | energy |
|---|---|
| O=C(S)CS | 0.0 |
| OC(=S)CS | 1.7 ± 0.3 |
| O/C(S)=C/S | 15.8 ± 0.3 |
| OC1(S)CS1 | 16.0 ± 0.3 |
| C=C(S)OS | 38.6 ± 0.3 |

---

| isomer | energy |
|---|---|
| C[C@@H](Cl)CC(=S)[C@H](C)F | 0.0 |
| C[C@@H](Cl)[C@@]1([C@H](C)F)CS1 | 0.1 ± 0.6 |
| C/C(F)=C(\CS)C(C)Cl | 2.6 ± 0.6 |
| C[C@@H](Cl)/C(=C\S)[C@H](C)F | 3.5 ± 0.6 |
| C/C(Cl)=C(\CS)C(C)F | 3.6 ± 0.6 |
| C[C@@H](Cl)/C(=C/S)[C@H](C)F | 3.8 ± 0.6 |

---

| isomer | energy |
|---|---|
| CC1=C(N)OC(Cl)CSS1 | 0.0 |
| CC1=C(N)OC(CCl)SS1 | 2.1 ± 0.7 |
| C/C(S)=C(\N)OC(=S)CCl | 14.7 ± 0.7 |

---

| isomer | energy |
|---|---|
| CCN(C)C(=S)N(C)O | 0.0 |
| CC/N=C(\[S-])[N+](C)(C)O | 7.5 ± 0.6 |
| CCN(C)C1(S)ON1C | 27.4 ± 0.6 |

---

| isomer | energy |
|---|---|
| C=C(C=N)/N=C/C=O | 0.0 |
| N=CC1=NC(C=O)C1 | 5.9 ± 0.6 |
| C=C1C=[NH+]C(C=O)[N-]1 | 18.9 ± 0.6 |

---

| isomer | energy |
|---|---|
| C=C(Br)C1=C(Br)[C@@](O)([C@H]2PS2)C1 | 0.0 |
| O=C(C[C@H]1[C@@]2(Br)C[C@@]12Br)[C@H]1PS1 | 19.5 ± 0.8 |
| O[C@]1([C@H]2PS2)CC2=C(Br)C[C@]21Br | 27.4 ± 0.8 |
| O[C@]1(C=[PH]=S)CC2=C(Br)C[C@]21Br | 36.9 ± 0.8 |

---

| isomer | energy |
|---|---|
| C=N/N=C(/C)C[SiH3] | 0.0 |
| CC(C)=N/N=C/[SiH3] | 1.9 ± 0.5 |
| C=C(C)/N=N/C[SiH3] | 9.2 ± 0.5 |
| C=C(C)N/N=C\[SiH3] | 10.0 ± 0.5 |
| CC(C)=NN1C[SiH2]1 | 10.2 ± 0.5 |
| CC1=NN(C[SiH3])C1 | 19.0 ± 0.5 |
| C=C(C)/N=[NH+]/C[SiH2-] | 47.8 ± 2.1 |

---

| isomer | energy |
|---|---|
| C[C@H]1CCC[C@H]1C | 0.0 |
| CCC1CCCC1 | 0.2 ± 0.3 |
| C=CCC(C)CC | 15.4 ± 0.3 |
| C[C@H]1[C@@H](C)C[C@H]1C | 16.8 ± 0.3 |